C=Cc1ccc(N)cc1 with 8 partners: lowest computed barriers found (electronic energies, gas phase; relative to separate molecules; closed-shell steps only; from a machine-learned potential)

hydrogen fluoride: CC(F)c1ccc(N)cc1, barrier 1.86 ± 0.03 eV, ΔE -0.57 ± 0.03 eV
methanethiol: C/C=C1/C=CC(N)=CC1SC, barrier 1.53 ± 0.09 eV, ΔE 0.27 ± 0.03 eV
dimethylamine: CN(C)CCc1ccc(N)cc1, barrier 2.00 ± 0.04 eV, ΔE -0.78 ± 0.04 eV
methylborane: CBCCc1ccc(N)cc1, barrier -0.23 ± 0.03 eV, ΔE -1.34 ± 0.03 eV
nitrone: CN1CC(c2ccc(N)cc2)CO1, barrier 0.60 ± 0.04 eV, ΔE -1.24 ± 0.04 eV
1,3-butadiene: C=C[C@@]12C=CC(N)=C[C@@H]1CC=CC2, barrier 1.68 ± 0.04 eV, ΔE -0.22 ± 0.04 eV
hydroxylamine: Nc1ccc(CCNO)cc1, barrier 2.26 ± 0.03 eV, ΔE -0.86 ± 0.03 eV
imidazole: C[C@@H](c1ccc(N)cc1)[C@@H]1C=NC=N1, barrier 1.88 ± 0.04 eV, ΔE -0.35 ± 0.04 eV